Calculated reactions, lowest barriers found (electronic energies, gas phase; products apart; closed-shell steps only; from a machine-learned potential, ±2 kJ/mol)

Start: FC(F)CO[SiH3]
  FC1CO1.F[SiH3]   activation energy 292 kJ/mol, ΔE = 73 kJ/mol
  F.F/C=C\O[SiH3]   activation energy 302 kJ/mol, ΔE = 84 kJ/mol  (loss of hydrogen fluoride)
  F.F/C=C/O[SiH3]   activation energy 304 kJ/mol, ΔE = 94 kJ/mol  (loss of hydrogen fluoride)
  FCCO[SiH2]F   activation energy 322 kJ/mol, ΔE = -206 kJ/mol
  FCC(F)O[SiH3]   activation energy 348 kJ/mol, ΔE = -1 kJ/mol
  C=C(F)F.O[SiH3]   activation energy 356 kJ/mol, ΔE = 68 kJ/mol

Start: C#CCCO[SiH2]C(=O)O
  C#CCCO[SiH2]O.[C-]#[O+]   activation energy 118 kJ/mol, ΔE = -86 kJ/mol  (loss of carbon monoxide)
  C=C1CCO[SiH]1C(=O)O   activation energy 206 kJ/mol, ΔE = -143 kJ/mol
  OC1(O)C=C=CCO[SiH2]1   activation energy 235 kJ/mol, ΔE = 70 kJ/mol
  O=C(O)/C=C1\CCO[SiH2]1   activation energy 253 kJ/mol, ΔE = -146 kJ/mol

Start: O=C(O)CCO[SiH2]F
  O[C@H]1CCO[Si@@H](F)O1   activation energy 175 kJ/mol, ΔE = -116 kJ/mol
  O=CCCO[SiH](O)F   activation energy 208 kJ/mol, ΔE = -88 kJ/mol
  C=CC(=O)O.O[SiH2]F   activation energy 272 kJ/mol, ΔE = 60 kJ/mol
  C=C.O=C(O)O[SiH2]F   activation energy 316 kJ/mol, ΔE = 69 kJ/mol  (loss of ethylene)
  OC(O)=CCO[SiH2]F   activation energy 319 kJ/mol, ΔE = 102 kJ/mol  ([1,3] hydrogen shift)
  CCO[SiH2]F.O=C=O   activation energy 333 kJ/mol, ΔE = -20 kJ/mol  (loss of carbon dioxide)
  O.O=C=CCO[SiH2]F   activation energy 334 kJ/mol, ΔE = 161 kJ/mol  (loss of water)

Start: NC(=O)CO[SiH2]CCl
  N[C@H]1CO[Si@H](CCl)O1   activation energy 183 kJ/mol, ΔE = -89 kJ/mol
  N[C@H]1CO[Si@@H](CCl)O1   activation energy 187 kJ/mol, ΔE = -82 kJ/mol
  N=C(O)CO[SiH2]CCl   activation energy 201 kJ/mol, ΔE = 49 kJ/mol  ([1,3] hydrogen shift)
  N[SiH](CCl)OCC=O   activation energy 202 kJ/mol, ΔE = -34 kJ/mol
  O=C1CO[SiH](CCl)N1.[H][H]   activation energy 223 kJ/mol, ΔE = -18 kJ/mol  (loss of hydrogen)
  C[SiH](Cl)OCC(N)=O   activation energy 235 kJ/mol, ΔE = -195 kJ/mol
  CCl.O=C1CO[SiH2]N1   activation energy 254 kJ/mol, ΔE = -30 kJ/mol  (loss of chloromethane)
  N/C(O)=C\O[SiH2]CCl   activation energy 281 kJ/mol, ΔE = 101 kJ/mol  ([1,3] hydrogen shift)
  NC(=O)C=O.[SiH3]CCl   activation energy 330 kJ/mol, ΔE = 195 kJ/mol
  CO[SiH2]CCl.N=C=O   activation energy 440 kJ/mol, ΔE = 78 kJ/mol  (loss of isocyanic acid)